Calculated relative energies of isomers, kJ/mol (electronic energies, gas phase; best shapes found)

| isomer | energy |
|---|---|
| CC(=O)ONCC(N)=O | 0 |
| CC(=O)ONCC(=N)O | 52 ± 3 |
| CC(=O)ON/C=C(\N)O | 87 ± 3 |
| CC1(O)ONC=C(N)O1 | 132 ± 3 |

| isomer | energy |
|---|---|
| CC/C(C)=C/C#CS | 0 |
| CC/C(C)=C\C#CS | 0 |
| CCC(C)C=C=C=S | 3 ± 2 |

| isomer | energy |
|---|---|
| CC/C(C(=O)C(=S)S)=C(/C)Br | 0 |
| C=C(Br)C(CC)C(=O)C(=S)S | 3 ± 3 |
| C=C(Br)/C(CC)=C(\O)C(=S)S | 37 ± 3 |

| isomer | energy |
|---|---|
| NC(N)(CBr)C(=O)F | 0 |
| COC(F)(Br)C(=N)N | 73 ± 2 |
| NC1(N)COC1(F)Br | 111 ± 2 |
| NC(N)(F)C1(Br)CO1 | 119 ± 2 |

| isomer | energy |
|---|---|
| C=C(Cl)C(=O)N(C)C(=O)F | 0 |
| CN1C(=O)C(F)(CCl)C1=O | 13 ± 3 |
| CN1C(=O)C(Cl)(CF)C1=O | 20 ± 3 |

| isomer | energy |
|---|---|
| CC1(C)OP(F)C1=S | 0 |
| C=C(C)C1(O)SP1F | 9 ± 2 |
| CC1(C)OC(=S)P1F | 61 ± 2 |
| CC1(C)OC12SP2F | 65 ± 2 |
| CC1(C)OC1(F)P=S | 154 ± 2 |

| isomer | energy |
|---|---|
| CNC#CC(C)=O | 0 |
| CNC=C=CC=O | 5 ± 2 |
| CNC#CCC=O | 36 ± 2 |
| CNC1=C=CCO1 | 66 ± 2 |
| CN=C=C=CCO | 80 ± 2 |
| CNC#CC1CO1 | 132 ± 2 |

| isomer | energy |
|---|---|
| CC1(N)CC(=O)OCC1=N | 0 |
| CC1(N)CC(=O)OC=C1N | 4 ± 3 |
| C[C@]12CC(=O)OC[C@@]1(N)N2 | 50 ± 3 |
| CC(=N)CC(=O)O/C=C/N | 63 ± 3 |
| C[C@]1(N)C[C@]2(O)O[C@@H]2C1=N | 110 ± 3 |
| C[C@](N)(C=C=O)[C@@H](N)C=O | 110 ± 3 |
| CC(N)CC(=O)OC=C=N | 129 ± 3 |

| isomer | energy |
|---|---|
| CC[C@]1(C)N[C@@H](C)C[C@H]1C | 0 |
| CC[C@]1(C)N[C@H](C)C[C@H]1C | 1 ± 3 |
| CC/C(C)=C(\C)CC(C)N | 51 ± 3 |

| isomer | energy |
|---|---|
| O=Nc1cncs1 | 0 |
| O=Nc1[c-][nH+]cs1 | 198 ± 2 |
| O=NC1=C=NCS1 | 267 ± 9 |
| C1=[NH+]C2=C([N-]O2)S1 | 278 ± 2 |
| [CH]NC1=C(N=O)S1 | 492 ± 2 |